Calculated barriers (electronic energies, gas phase; relative to separate molecules; closed-shell steps only; from a machine-learned potential)

Reactions of CN[C@@](C)(O)[C@@H](C)Cl
  CC1[NH+](C)C1(C)O.[Cl-]   Ea = 34.2 ± 0.6 kcal/mol  (loss of chloride)
  CC(=O)C(C)Cl.CN   Ea = 38.5 ± 0.6 kcal/mol  (loss of methylamine)
  C=C(NC)C(C)Cl.O   Ea = 53.1 ± 0.6 kcal/mol  (loss of water)
  C/N=C(\C)C(C)Cl.O   Ea = 53.9 ± 0.6 kcal/mol  (loss of water)
  C/N=C(/C)C(C)Cl.O   Ea = 56.6 ± 0.6 kcal/mol  (loss of water)
  C[NH2+]C(C)(O)[C-](C)Cl   Ea = 66.2 ± 0.6 kcal/mol  ([1,3] hydrogen shift)
  CCCl.CNC(C)=O   Ea = 70.7 ± 0.6 kcal/mol
  C.C/N=C(\O)C(C)Cl   Ea = 96.1 ± 0.6 kcal/mol  (loss of methane)

* * *

Reactions of CNNC(O)C(=O)F
  CNNC=O.F.[C-]#[O+]   Ea = 37.9 ± 0.6 kcal/mol
  CN.N=C(O)C(=O)F   Ea = 54.8 ± 0.6 kcal/mol  (loss of methylamine)
  CN/N=C/C(=O)F.O   Ea = 60.3 ± 0.6 kcal/mol  (loss of water)
  CNNC(O)=C=O.F   Ea = 65.1 ± 0.6 kcal/mol  (loss of hydrogen fluoride)
  CNN.O=CC(=O)F   Ea = 77.6 ± 0.6 kcal/mol

* * *

Reactions of C=CC(=C)C#[N+][BH2-]C1(Cl)CCC1
  C=CC(=C)[C]NBC1(Cl)CCC1   Ea = 58.0 ± 0.8 kcal/mol  ([1,2] hydrogen shift)

* * *

Reactions of CCOC(CC)(CC)N=N
  CC=O.CCC(CC)=NN   Ea = 42.1 ± 0.7 kcal/mol  (loss of acetaldehyde)
  C=C.CCC(O)(CC)N=N   Ea = 71.2 ± 0.7 kcal/mol  (loss of ethylene)
  C.CCC1(CC)N=NCO1   Ea = 91.1 ± 0.7 kcal/mol  (loss of methane)
  CCCCC(O)(CC)N=N   Ea = 107.7 ± 2.1 kcal/mol

* * *

Reactions of CC(C)=C1CC2=CC1CBC2
  CC(C)=C1CC2=CBCC1C2   Ea = 48.1 ± 0.8 kcal/mol  ([1,3] hydrogen shift)
  C=C(C)[C@@]12C[C@@]13CBC[C@@H]2C3   Ea = 64.7 ± 2.2 kcal/mol
  CC(C)=C(C)C1C=C=CBC1   Ea = 85.5 ± 0.8 kcal/mol

* * *

Reactions of C#C[Si@@]1(Cl)O[C@H](O)[C@H](C)C1=O
  C#C[Si](Cl)(OC=O)/C(O)=C/C   Ea = 41.9 ± 0.8 kcal/mol
  C#C[Si@](O)(Cl)C(=O)[C@@H](C)C=O   Ea = 45.2 ± 0.8 kcal/mol
  C#C[Si@H](Cl)C(=O)[C@@H](C)C(=O)O   Ea = 62.4 ± 0.8 kcal/mol
  C#C[Si](O)(Cl)C(=O)/C(C)=C\O   Ea = 68.0 ± 0.8 kcal/mol
  C#C[Si@@]1(Cl)O[C@H](O)C(C)=C1O   Ea = 73.4 ± 0.8 kcal/mol  ([1,3] hydrogen shift)

* * *

Reactions of CN1NC(OCO)C1=O
  CN1N[C@@H]2OCO[C@@]21O   Ea = 39.0 ± 0.6 kcal/mol
  CNNC1OCOC1=O   Ea = 39.5 ± 0.6 kcal/mol
  CN=C=O.N=COCO   Ea = 45.7 ± 0.6 kcal/mol  (retro-[2+2] cycloaddition)
  C=O.CN1NC(O)C1=O   Ea = 53.5 ± 0.6 kcal/mol  (loss of formaldehyde)
  CN1N=CC1=O.OCO   Ea = 64.3 ± 0.6 kcal/mol
  C=NC(=O)C(N)OCO   Ea = 75.2 ± 0.6 kcal/mol

* * *

Reactions of CCCN(O)C1CO1
  CCC/[N+]([O-])=C/CO   Ea = 18.5 ± 0.6 kcal/mol
  CC/C=N/C1CO1.O   Ea = 63.4 ± 0.6 kcal/mol  (loss of water)
  CC/C=N\C1CO1.O   Ea = 63.8 ± 0.6 kcal/mol  (loss of water)
  CCCN(O)C(C)=O   Ea = 64.0 ± 2.1 kcal/mol
  CCN(CO)C1CO1   Ea = 88.8 ± 0.6 kcal/mol

* * *

Reactions of BrCNC1CN1.O=C1NCOO1
  O[C@@]1(N(CBr)[C@H]2CN2)NCOO1   Ea = 41.6 ± 0.9 kcal/mol  (addition)
  O=C([O-])NCONC/C=[NH+]/CBr   Ea = 43.0 ± 0.8 kcal/mol

* * *

Reactions of CC(=S)C1=CC1.CC(C)(Br)C#N
  C/C(S)=C1\C[C@@H]1C[C@@](C)(Br)C#N   Ea = 44.3 ± 0.8 kcal/mol  (addition)

* * *

Reactions of CC(C)[C@@H](C)[C@H](C)NO
  CC(C)[C@@H](C)[C@H](C)[NH2+][O-]   Ea = 48.3 ± 0.6 kcal/mol  ([1,2] hydrogen shift)
  CC(=N)C(C)C(C)C.O   Ea = 61.6 ± 0.6 kcal/mol  (loss of water)
  C.CC(C)C(C)/C=N/O   Ea = 86.2 ± 2.1 kcal/mol  (loss of methane)

* * *

Reactions of CCNCC(C)(C)CN
  C=N.CCNCC(C)C   Ea = 83.2 ± 2.1 kcal/mol
  C=NCC.CC(C)CN   Ea = 104.3 ± 0.6 kcal/mol
  C.C=NCC(C)(C)CN   Ea = 106.2 ± 0.6 kcal/mol  (loss of methane)
  CC(C)=CN.CCNC   Ea = 109.9 ± 0.6 kcal/mol